Hydrogen transfer between molecules: 10 computed examples (gas phase, electronic energies; relative to separate molecules; products in contact; closed-shell steps only)

reaction energy in kcal/mol
- C1N=NCS1.CB(O)CSN → C1[N-]NCS1.CB(O)C[S+]=N: 28.8 ± 2.1
- CC=C=CN=O.OCPNCS → C/C=C\C=N\[O-].OC/P=[NH+]/CS: -1.1 ± 2.2
- C=NCc1ccc(C)cc1.O=[O+][O-] → C#[N+]Cc1ccc(C)cc1.[O-]OO: 18.4 ± 2.2
- C=NCC#N.O=[O+][O-] → C=[N+]=CC#N.[O-]OO: 0.6 ± 2.1
- C=NCC#N.O=[O+][O-] → C#[N+]CC#N.[O-]OO: 23.8 ± 2.1
- C/N=C/CN.O=[O+][O-] → C[N+]#CCN.[O-]OO: 11.6 ± 2.1
- C/N=C/C(=O)O.c1c[nH]cn1 → C=N/C=C(/[O-])O.c1c[nH+]c[nH]1: 32.3 ± 0.8
- C/N=C/CN.O=[O+][O-] → C/N=C/C=[NH2+].[O-]OO: -16.2 ± 2.1
- C=CN(C)C.C=NCS(C)(=O)=O → C=NCS(=C)(=O)[O-].CC=[N+](C)C: 28.8 ± 0.9
- C/N=C/C(=O)OC.CN(C)C → C=[N+](C)C.C[N-]/C=C(\O)OC: 59.6 ± 2.2